Substituent effects on [R]C[N+](=O)[O-] ([1,3] hydrogen shift), calculated (gas phase, electronic energies; closed-shell steps only; lowest routes found)

R = nitro: O=[N+]([O-])C[N+](=O)[O-] → O=[N+](O)C=[N+]([O-])[O-]

| R | barrier (kcal/mol) | reaction energy (kcal/mol) |
|---|---|---|
| nitro | 58.1 ± 0.5 | 9.2 ± 0.5 |
| cyano | 58.5 ± 0.4 | 8.0 ± 0.4 |
| ethynyl | 60.2 ± 0.4 | 7.8 ± 0.4 |
| propynyl | 60.9 ± 0.5 | 7.8 ± 0.5 |
| bromo | 61.9 ± 0.3 | 12.6 ± 0.3 |
| mercapto | 61.9 ± 0.3 | 9.5 ± 0.4 |
| methylthio | 62.0 ± 0.4 | 11.7 ± 0.4 |
| chloro | 62.4 ± 0.3 | 12.6 ± 0.3 |
| trifluoromethoxy | 62.9 ± 0.6 | 16.6 ± 0.6 |
| dihydroxyboryl | 63.1 ± 0.5 | 6.5 ± 0.5 |
| cyanomethyl | 64.8 ± 0.5 | 12.1 ± 0.5 |
| fluoromethyl | 64.9 ± 0.4 | 13.5 ± 0.4 |
| chloromethyl | 65.2 ± 0.4 | 12.4 ± 0.4 |
| oxiranyl | 65.2 ± 0.5 | 11.7 ± 0.5 |
| cyclopropyl | 65.5 ± 0.5 | 12.2 ± 0.5 |
| fluoro | 66.0 ± 0.3 | 17.4 ± 0.3 |
| aminomethyl | 66.1 ± 0.4 | 13.1 ± 0.4 |
| methyl | 66.1 ± 0.4 | 12.1 ± 0.3 |
| ethyl | 66.5 ± 0.4 | 12.6 ± 0.4 |
| hydroxy | 66.6 ± 0.3 | 10.2 ± 0.3 |
| H | 66.6 ± 0.3 | 14.6 ± 0.3 |
| tert-butyl | 66.6 ± 0.6 | 13.2 ± 0.6 |
| hydroxymethyl | 66.6 ± 0.4 | 12.9 ± 0.4 |
| isopropyl | 66.6 ± 0.5 | 12.9 ± 0.5 |
| methoxy | 66.7 ± 0.4 | 15.5 ± 0.4 |
| amino | 66.8 ± 0.3 | 11.5 ± 0.4 |
| dimethylamino | 67.0 ± 0.5 | 14.2 ± 0.5 |
| methoxymethyl | 67.1 ± 0.5 | 13.3 ± 0.5 |